Partners for C=CCC(N)=O: lowest computed barriers found (gas phase, electronic energies; reactants and products apart; closed-shell steps only; ±3 kJ/mol)

| partner | products | barrier (kJ/mol) | reaction energy (kJ/mol) |
|---|---|---|---|
| phosphaethene | C=CCC(=N)OPC | 79 | -91 |
| pyridine | C=CCC(=N)O.c1ccncc1 | 89 | 46 |
| hydrogen bromide | CC(Br)CC(N)=O | 118 | -99 |
| cyclopentadiene | NC(=O)CCCC1C=CC=C1 | 141 | -100 |
| aniline | NC(=O)C[C@@H]1C[C@@H]2C=C[C@H]1C=C2N | 146 | 2 |
| trimethylamine | C=CCC(=O)CN(C)C.N | 337 | 43 |